Easiest reactions found, calculated (gas phase, no zero-point energy; products apart)

From C=C[C@@H]1N[C@@H]1CCl
  C=C[CH-]/[NH+]=C\CCl   Ea = 167 ± 2 kJ/mol; energy change 50 ± 2 kJ/mol
  C/C=C\N/C=C/Cl   Ea = 176 ± 2 kJ/mol; energy change -36 ± 2 kJ/mol
  C=CCC(=N)CCl   Ea = 251 ± 9 kJ/mol; energy change -67 ± 2 kJ/mol
  C=CC(N)/C=C\Cl   Ea = 298 ± 2 kJ/mol; energy change -29 ± 2 kJ/mol
  C=CC1NC1=C.Cl   Ea = 311 ± 2 kJ/mol; energy change 112 ± 2 kJ/mol
From COC(=O)[C@@H]1N[C@H]1O
  CO/C([O-])=C/[NH+]=C/O   Ea = 150 ± 2 kJ/mol; energy change 66 ± 2 kJ/mol
  COC(=O)C(N)C=O   Ea = 185 ± 2 kJ/mol; energy change -57 ± 2 kJ/mol
  COC(=O)C/N=C/O   Ea = 280 ± 2 kJ/mol; energy change -65 ± 2 kJ/mol
  COC(=O)C1C=N1.O   Ea = 290 ± 2 kJ/mol; energy change 105 ± 2 kJ/mol
  CO/C(O)=C1\NC1O   Ea = 334 ± 2 kJ/mol; energy change 179 ± 2 kJ/mol
From CN/C=C(/C)NO
  C/N=C/C(C)=N.O   Ea = 72 ± 2 kJ/mol; energy change -142 ± 2 kJ/mol
From OB(O)[C@@H]1N[C@H]1O
  NC(C=O)B(O)O   Ea = 202 ± 2 kJ/mol; energy change -82 ± 2 kJ/mol
  O.OB(O)C1C=N1   Ea = 299 ± 2 kJ/mol; energy change 106 ± 2 kJ/mol
  O=CNCB(O)O   Ea = 316 ± 2 kJ/mol; energy change -139 ± 2 kJ/mol
  O.OB(O)C1=CN1   Ea = 352 ± 2 kJ/mol; energy change 229 ± 2 kJ/mol
From C=CC[C@@H]1N[C@H]1c1ccco1
  C=CC[CH-]/[NH+]=C/c1ccco1   Ea = 159 ± 3 kJ/mol; energy change 60 ± 3 kJ/mol
  C1=NC1c1ccco1.C=CC   Ea = 233 ± 3 kJ/mol; energy change 135 ± 3 kJ/mol
  C=C/C=C\C(N)c1ccco1   Ea = 343 ± 3 kJ/mol; energy change -45 ± 3 kJ/mol
From C=CNOC(=C=O)CCN
  N=CCC(=O)C(=O)CCN   Ea = 45 ± 3 kJ/mol; energy change -287 ± 3 kJ/mol